Calculated reaction path (electronic energies, gas phase; from a machine-learned potential, ±0.02 eV)

C[S-].S=C=NCCCl → CS/C([S-])=N\CCCl (addition)

Start (Å)
C -0.65 -1.11 -0.40
N -0.87 -2.11 -1.39
C -0.94 -3.11 -2.00
S -1.07 -4.44 -2.89
C 0.67 -1.29 0.31
Cl 0.72 -2.86 1.19
H -0.65 -0.12 -0.87
H -1.47 -1.14 0.31
H 0.79 -0.48 1.01
H 1.50 -1.31 -0.40
C 0.26 3.62 1.03
S -0.04 1.92 0.42
H -0.66 4.21 1.01
H 0.62 3.61 2.06
H 1.00 4.13 0.41

Saddle point (Å), 0.27 eV above the start
C -0.98 -0.65 0.69
N -1.12 -1.67 -0.31
C -0.66 -1.64 -1.45
S -0.39 -2.33 -2.88
C 0.34 -0.75 1.42
Cl 0.43 -2.21 2.46
H -0.99 0.33 0.19
H -1.80 -0.72 1.40
H 0.49 0.10 2.07
H 1.15 -0.81 0.69
C 0.55 2.07 -0.81
S 0.49 0.57 -1.87
H -0.43 2.54 -0.73
H 0.91 1.85 0.19
H 1.23 2.80 -1.26

Product (Å), -0.03 eV from the start
C -0.95 -0.45 0.79
N -1.14 -1.31 -0.35
C -0.48 -1.17 -1.45
S -0.45 -2.26 -2.76
C 0.40 -0.62 1.46
Cl 0.51 -2.19 2.34
H -1.06 0.61 0.55
H -1.73 -0.69 1.52
H 0.57 0.15 2.21
H 1.20 -0.62 0.73
C 0.44 1.72 -0.95
S 0.71 0.18 -1.89
H -0.61 2.03 -0.98
H 0.78 1.68 0.08
H 1.03 2.46 -1.48

Changing bonds at start, saddle and product (Å; atoms numbered as listed): C3–S12 5.66, 2.53, 1.85